Lowest calculated barriers found (gas phase, electronic energies; reactants and products apart; closed-shell steps only)

{"reactant": "CCC/C(F)=C(/C)C1CP1", "reactions_ev": [{"product": "CCCC(F)/C(C)=C\\C=P", "reaction_energy": 0.01, "barrier": 2.38, "error": 0.09}]}


{"reactant": "CO[C@H]1C=C2C[C@@H]2[SiH2][C@H](C)O1", "reactions_ev": [{"product": "C=O.C[C@@H]1OC=C[C@@H]2C[C@@H]2[SiH2]1", "reaction_energy": 0.17, "barrier": 2.04, "error": 0.03, "type": "loss of formaldehyde"}]}


{"reactant": "CCBN.CCCC(C)=N", "reactions_ev": [{"product": "CCCC(C)(N)CCBN", "reaction_energy": -0.65, "barrier": 2.98, "error": 0.09, "type": "addition"}]}


{"reactant": "C/C=N/C(C)=N\\CO", "reactions_ev": [{"product": "CC/N=C(C)\\N=C/O", "reaction_energy": -0.37, "barrier": 1.2, "error": 0.02, "type": "[1,5] hydrogen shift"}, {"product": "C=N/C(C)=N\\C(C)O", "reaction_energy": 0.08, "barrier": 1.37, "error": 0.03, "type": "[1,5] shift of a group"}, {"product": "C/C=N/C(C)=N.C=O", "reaction_energy": 0.69, "barrier": 1.91, "error": 0.02, "type": "loss of formaldehyde"}, {"product": "CC1=NC(C)N1CO", "reaction_energy": 0.31, "barrier": 2.08, "error": 0.03, "type": "ring closure (ring of 4)"}, {"product": "C=C(/N=C/C)NCO", "reaction_energy": 0.14, "barrier": 2.82, "error": 0.02, "type": "[1,3] hydrogen shift"}]}


{"reactant": "CC1=CC(C)SCN1", "reactions_ev": [{"product": "C/C=C/C(C)=[NH+]\\C[S-]", "reaction_energy": 1.51, "barrier": 1.93, "error": 0.03, "type": "ring opening"}, {"product": "C=N/C(C)=C\\C(C)S", "reaction_energy": 0.83, "barrier": 2.51, "error": 0.02}, {"product": "C.CC1=NCSC=C1", "reaction_energy": 0.57, "barrier": 3.61, "error": 0.02, "type": "loss of methane"}]}


{"reactant": "C=CC1(C(C)C)CON1", "reactions_ev": [{"product": "C=CC(=N)C(C)C.C=O", "reaction_energy": -1.34, "barrier": 2.17, "error": 0.09, "type": "retro-[2+2] cycloaddition"}]}


{"reactant": "C=C(C=O)CP.CSC(C)[SiH3]", "reactions_ev": [{"product": "CSC(C)[SiH2]O/C=C(\\C)CP", "reaction_energy": -1.91, "barrier": 1.24, "error": 0.03, "type": "addition"}, {"product": "CSC(C)[SiH2]C/C(=C\\O)CP", "reaction_energy": -0.91, "barrier": 1.73, "error": 0.03, "type": "addition"}, {"product": "CS[C@H](C)[SiH2][C@](C)(C=O)CP", "reaction_energy": -1.16, "barrier": 1.95, "error": 0.03, "type": "addition"}, {"product": "CS[C@H]([SiH3])CC[C@H](C=O)CP", "reaction_energy": -0.73, "barrier": 3.56, "error": 0.03, "type": "addition"}]}


{"reactant": "C=C1NCON1.N=C1COO1", "reactions_ev": [{"product": "C1NC(CNC2COO2)=NO1", "reaction_energy": -1.02, "barrier": 1.91, "error": 0.03, "type": "addition"}]}


{"reactant": "C/N=C1\\CC1(C)C[SiH3]", "reactions_ev": [{"product": "C=C(C)C(=C)N(C)[SiH3]", "reaction_energy": -1.22, "barrier": 1.21, "error": 0.03}, {"product": "C=N/C(C)=C(\\C)C[SiH3]", "reaction_energy": -0.91, "barrier": 2.21, "error": 0.09}]}


{"reactant": "CN(C)/C=C(/CO)C1CO1", "reactions_ev": [{"product": "CN(C)/C=C(/CO)CC=O", "reaction_energy": -0.97, "barrier": 1.95, "error": 0.09}, {"product": "CC(=O)/C(=C\\N(C)C)CO", "reaction_energy": -1.41, "barrier": 2.66, "error": 0.09}]}


{"reactant": "CO[C@H]1C=N[C@@H]1C=O", "reactions_ev": [{"product": "CO/C=C/N=C/C=O", "reaction_energy": -0.63, "barrier": 0.98, "error": 0.02, "type": "ring opening"}, {"product": "CO/C=C\\N=C/C=O", "reaction_energy": -0.28, "barrier": 1.43, "error": 0.02, "type": "ring opening"}, {"product": "C[OH+]C1C=N/C1=C/[O-]", "reaction_energy": 2.77, "barrier": 2.95, "error": 0.02, "type": "[1,3] hydrogen shift"}, {"product": "[C-]#[N+]C(C=O)COC", "reaction_energy": -0.26, "barrier": 3.08, "error": 0.03}]}


{"reactant": "C=NC1(O)C=CO1", "reactions_ev": [{"product": "C=N/C(O)=C\\C=O", "reaction_energy": -1.18, "barrier": 0.36, "error": 0.02, "type": "ring opening"}, {"product": "C#C.C=NC(=O)O", "reaction_energy": -0.06, "barrier": 2.6, "error": 0.02, "type": "retro-[2+2] cycloaddition"}]}